Lowest calculated barriers found (gas phase, no zero-point energy; reactants and products apart)

Reactions of C=C(C)C1(/C=C\O)CC(=O)C1

| product | barrier (kcal/mol) | reaction energy (kcal/mol) | kind |
|---|---|---|---|
| C=C(C)/C(=C\C=O)CC(C)=O | 47 ± 1 | -13 ± 1 |  |
| C=C1CC(O)CC12CC(=O)C2 | 69 ± 2 | -13 ± 1 |  |

---

Reactions of C/C(O)=C\CF.OC1NC1=C=S

| product | barrier (kcal/mol) | reaction energy (kcal/mol) | kind |
|---|---|---|---|
| C[C@@](O)(CCF)C(=S)C1=N[C@@H]1O | 26 ± 1 | -37 ± 1 | addition |
| C[C@@H](O)[C@@H](CF)C(=S)C1=N[C@@H]1O | 26 ± 1 | -32 ± 1 | addition |

---

Reactions of CP[C@@]1(C(C)=O)C[C@@H]1F

| product | barrier (kcal/mol) | reaction energy (kcal/mol) | kind |
|---|---|---|---|
| C/P=C(/CCF)C(C)=O | 53 ± 2 | -8 ± 1 |  |
| C/P=C(\CCF)C(C)=O | 58 ± 2 | -12 ± 1 |  |
| C/P=C1/CC1F.CC=O | 71 ± 1 | 39 ± 1 | loss of acetaldehyde |